Lowest calculated barriers found (electronic energies, gas phase; reactants and products apart; closed-shell steps only)

O=C[C@H]1COC(=O)[C@@H]1Cl
* Cl.O=CC1=CC(=O)OC1, barrier 60 ± 1 kcal/mol   ΔE = 7 ± 1 kcal/mol
* O=C1OC/C(=C/O)C1Cl, barrier 69 ± 1 kcal/mol   ΔE = 6 ± 1 kcal/mol
* O=CC1COC(O)=C1Cl, barrier 77 ± 1 kcal/mol   ΔE = 20 ± 1 kcal/mol
* O=C=C(Cl)C(C=O)CO, barrier 80 ± 1 kcal/mol   ΔE = 33 ± 1 kcal/mol
* O=CC(Cl)C(C=O)C=O, barrier 82 ± 1 kcal/mol   ΔE = 20 ± 1 kcal/mol
* C=C(C=O)C(Cl)C(=O)O, barrier 85 ± 1 kcal/mol   ΔE = 2 ± 1 kcal/mol


C=NCOCOC
* C=NC.COC=O, barrier 45 ± 1 kcal/mol   ΔE = -9 ± 1 kcal/mol
* C=NCOC.C=O, barrier 51 ± 1 kcal/mol   ΔE = 17 ± 1 kcal/mol
* C1COCOCN1, barrier 66 ± 2 kcal/mol   ΔE = -18 ± 1 kcal/mol
* C=NC=O.COC, barrier 75 ± 1 kcal/mol   ΔE = 8 ± 1 kcal/mol
* C1=NCOC1.CO, barrier 84 ± 1 kcal/mol   ΔE = -2 ± 1 kcal/mol
* C/C=N\COCO, barrier 102 ± 2 kcal/mol   ΔE = -14 ± 1 kcal/mol


C/C=N\OCOC1N=C1N
* C/C=N\OCO[C]C(=N)N, barrier 49 ± 1 kcal/mol   ΔE = 21 ± 1 kcal/mol
* C/C=N\OC=O.NC1=CN1, barrier 60 ± 1 kcal/mol   ΔE = 38 ± 1 kcal/mol
* C/C=N\OCO.N=C1C=N1, barrier 63 ± 1 kcal/mol   ΔE = 31 ± 1 kcal/mol


CC1=C(N)S1.O=C1C=NC1F
* C[C@]1([C@@H]2N=C[C@@]2([O-])F)SC1=[NH2+], barrier 37 ± 1 kcal/mol   ΔE = -7 ± 1 kcal/mol


CC#C[C@H]1C(=O)OC[C@H]1C#N
* CC1=C=CC(=O)OCC=C=N1, barrier 53 ± 1 kcal/mol   ΔE = 41 ± 1 kcal/mol
* CC1=C[C@@]12C(=O)OC[C@H]2C#N, barrier 72 ± 1 kcal/mol   ΔE = 12 ± 1 kcal/mol
* CC#CC(=C=O)C(C#N)CO, barrier 76 ± 1 kcal/mol   ΔE = 29 ± 1 kcal/mol
* CC#CC1=C(O)OCC1C#N, barrier 76 ± 1 kcal/mol   ΔE = 15 ± 1 kcal/mol
* CC#C[C@@H](C=O)[C@H](C#N)C=O, barrier 81 ± 1 kcal/mol   ΔE = 21 ± 1 kcal/mol
* Cc1cc2c(o1)OCC2C#N, barrier 86 ± 1 kcal/mol   ΔE = -2 ± 1 kcal/mol
* CC1=C=C2[C@H](OC[C@H]2C#N)O1, barrier 96 ± 1 kcal/mol   ΔE = 59 ± 1 kcal/mol


CPC1(C)CC1(C)C
* C/P=C(\C)CC(C)C, barrier 60 ± 2 kcal/mol   ΔE = -8 ± 1 kcal/mol
* C/P=C(\C)C(C)(C)C, barrier 62 ± 2 kcal/mol   ΔE = -7 ± 1 kcal/mol
* C=C(PC)C(C)(C)C, barrier 76 ± 2 kcal/mol   ΔE = -5 ± 1 kcal/mol
* CPCC(C)=C(C)C, barrier 80 ± 2 kcal/mol   ΔE = -7 ± 1 kcal/mol
* C.C/P=C1\CC1(C)C, barrier 93 ± 2 kcal/mol   ΔE = 25 ± 1 kcal/mol
* C.C/P=C1/CC1(C)C, barrier 93 ± 2 kcal/mol   ΔE = 25 ± 1 kcal/mol


CSC1CCOC1=O
* C=S.OC1=CCCO1, barrier 56 ± 1 kcal/mol   ΔE = 51 ± 1 kcal/mol
* CSC(=C=O)CCO, barrier 80 ± 1 kcal/mol   ΔE = 31 ± 1 kcal/mol
* CSC1=C(O)OCC1, barrier 80 ± 1 kcal/mol   ΔE = 21 ± 1 kcal/mol
* CSC(C=O)CC=O, barrier 81 ± 1 kcal/mol   ΔE = 22 ± 1 kcal/mol
* C=CC(SC)C(=O)O, barrier 87 ± 1 kcal/mol   ΔE = 9 ± 1 kcal/mol


O=CC(O)C=O.OP1CC=C1Cl
* O=C/C(O)=C\OC1(Cl)CCP1O, barrier 30 ± 1 kcal/mol   ΔE = -14 ± 1 kcal/mol
* O=C/C(O)=C/O[C@H]1CP(O)[C@@H]1Cl, barrier 30 ± 1 kcal/mol   ΔE = -18 ± 1 kcal/mol
* O=C[C@H](O)[C@@H](O)[C@@]1(Cl)C=CP1O, barrier 33 ± 1 kcal/mol   ΔE = -21 ± 1 kcal/mol
* O=C[C@H](O)CO[C@@]1(Cl)C=CP1O, barrier 38 ± 1 kcal/mol   ΔE = -9 ± 1 kcal/mol
* O=CC(C=O)O[C@H]1CP(O)[C@@H]1Cl, barrier 57 ± 1 kcal/mol   ΔE = -14 ± 1 kcal/mol


NC(=O)C1CCOC1=O
* N=C(O)C1CCOC1=O, barrier 49 ± 1 kcal/mol   ΔE = 14 ± 1 kcal/mol
* N=C=O.OC1=CCCO1, barrier 51 ± 1 kcal/mol   ΔE = 44 ± 1 kcal/mol
* O=C1N[C@]2(O)OCC[C@H]12, barrier 53 ± 1 kcal/mol   ΔE = 26 ± 1 kcal/mol
* O=C1NC(=O)C1CCO, barrier 64 ± 1 kcal/mol   ΔE = 24 ± 1 kcal/mol
* NC(=O)C1=C(O)OCC1, barrier 76 ± 1 kcal/mol   ΔE = 13 ± 1 kcal/mol
* NC(=O)C(=C=O)CCO, barrier 80 ± 1 kcal/mol   ΔE = 30 ± 1 kcal/mol
* NC(=O)C(C=O)CC=O, barrier 85 ± 1 kcal/mol   ΔE = 22 ± 1 kcal/mol
* N=C=O.O=C1CCCO1, barrier 90 ± 1 kcal/mol   ΔE = 19 ± 1 kcal/mol


C#C[C@H](C)[C@](C)(N)C1=CNO1
* C#C[C@H](C)[C@](C)(N)C(=O)C=N, barrier 18 ± 1 kcal/mol   ΔE = -59 ± 1 kcal/mol
* C#CCC.CC(=N)C1=CNO1, barrier 98 ± 1 kcal/mol   ΔE = 15 ± 1 kcal/mol


CCC1=C(O)C1(C)Cl
* CCC1=C(C)C1=O.Cl, barrier 12 ± 1 kcal/mol   ΔE = 0 ± 1 kcal/mol
* C/C=C1C(C)=C/1O.Cl, barrier 26 ± 1 kcal/mol   ΔE = 25 ± 1 kcal/mol
* CC[C@H]1C(=O)[C@]1(C)Cl, barrier 70 ± 1 kcal/mol   ΔE = -10 ± 1 kcal/mol


C[C@H]1C(O)=C2CN[C@H]1C2
* C[C@H]1C(=O)[C@@H]2CN[C@H]1C2, barrier 24 ± 1 kcal/mol   ΔE = -60 ± 1 kcal/mol
* C=C1C[C@@H]2N[C@@]1(O)[C@@H]2C, barrier 30 ± 2 kcal/mol   ΔE = -32 ± 1 kcal/mol
* C=C1C[C@H](N)[C@@H](C)C1=O, barrier 31 ± 1 kcal/mol   ΔE = -58 ± 1 kcal/mol
* C=CC1C/C(=C/O)CN1, barrier 69 ± 2 kcal/mol   ΔE = -33 ± 1 kcal/mol